Isomers by computed energy, eV (gas phase, electronic energies; best shapes found; machine-learned potential, ±0.03 eV)

| isomer | energy |
|---|---|
| COC(=O)CC(=O)C(=S)SC | 0.00 |
| COC(C=O)C(=O)C(=S)SC | 1.18 |
| CO[C@]12CO[C@](SC)(S1)C2=O | 1.64 |
| COC1(C(=O)C(=S)SC)CO1 | 1.92 |
| CO[C@]1([C@@]2(SC)SC2=O)CO1 | 2.24 |

| isomer | energy |
|---|---|
| C#C/C=C(/C)C(=S)CO | 0.00 |
| C#CCC(=C)C(=S)CO | 0.29 |
| C#CCC1(C)OCC1=S | 0.45 |
| C#CC[C@]1(C)O[C@@H]2S[C@@H]21 | 0.60 |
| C=C=CSC1=C(C)OC1 | 0.69 |

| isomer | energy |
|---|---|
| CC1=NCOB1N | 0.00 |
| C=C1NCOB1N | 0.46 |
| CC1=NC=[O+][BH-]1N | 1.74 |
| C/C=N/COB=N | 1.94 |

| isomer | energy |
|---|---|
| C=C/C(=N/C)SC(C)=O | 0.00 |
| C=C/C(=N\C)SC(C)=O | 0.20 |
| C=CON(C)C(=S)C=C | 2.21 |
| C=C=C1SC(C)ON1C | 2.59 |
| C=NOC(C)SC#CC | 2.70 |
| C=C=C(S)N(C)OC=C | 3.46 |